Isomers, calculated energies in kJ/mol (electronic energies, gas phase; best shapes found; ±3 kJ/mol)

| isomer | energy |
|---|---|
| CC1(C)N=CNC1SS | 0 |
| CC1(C)N[C@H]2N[C@@H]1SS2 | 6 |
| CC1(C)C2NCN1SS2 | 63 |
| C=C(C)C(NC=N)SS | 64 |
| CC1(C)N=C[NH+]([S-])C1S | 142 |

| isomer | energy |
|---|---|
| O=C1SC(=O)[C@H]2C[C@@H]1CN2 | 0 |
| O=C[C@@H]1C[C@H]2N[C@@H]1SC2=O | 37 |
| C=NC1CCC(=O)SC1=O | 58 |
| O=C1S[C@@]2(O)[C@H]3C[C@@H]1CN32 | 84 |
| CC1CN=CC(=O)SC1=O | 86 |
| C=NC(CC=C=O)C(=O)S | 163 |
| O=C1SC(O)=C2CC1CN2 | 164 |

| isomer | energy |
|---|---|
| CCC1(C)CSC(=S)C1 | 0 |
| CCC1(C)C=C(S)SC1 | 41 |
| CCC/C(C)=C\C(=S)S | 79 |
| CCC(C)(C=C=S)CS | 128 |

| isomer | energy |
|---|---|
| O=C=CCN(O)C(=O)O | 0 |
| C#COCN(O)C(=O)O | 170 |
| C#COCN1OC1(O)O | 288 |

| isomer | energy |
|---|---|
| C=NC(C)(S)C(C)=O | 0 |
| C=NO/C(C)=C(\C)S | 166 |
| C=C(S)C1(C)ON1C | 211 |

| isomer | energy |
|---|---|
| CC1=C(BN)O[SiH2]C12CC2 | 0 |
| C=C1C(BN)O[SiH2]C12CC2 | 49 |
| C=C/C([SiH3])=C(\C)C(=O)BN | 150 |
| O=C1BNCC1C1([SiH3])CC1 | 162 |
| C=C(C(=O)BN)C1([SiH3])CC1 | 179 |